Computed reactions, easiest found (electronic energies, gas phase; relative to separate molecules; products apart, ions in contact; closed-shell steps only)

C[SiH]1CS1.OC1(P)CC1
* C[SiH](CS)OC1(P)CC1, barrier 38 ± 3 kJ/mol, ΔE = -149 ± 3 kJ/mol
* C[SiH](CS)CCC(=O)P, barrier 147 ± 3 kJ/mol, ΔE = -134 ± 3 kJ/mol

* * *

CC1CC(C#N)=CO1
* CC/C=C(/C#N)C=O, barrier 257 ± 2 kJ/mol, ΔE = 28 ± 2 kJ/mol
* C/C=C\C(C#N)C=O, barrier 290 ± 2 kJ/mol, ΔE = 48 ± 2 kJ/mol
* C=CCC(C#N)C=O, barrier 296 ± 2 kJ/mol, ΔE = 50 ± 2 kJ/mol
* CC1=[O+][CH-]C(C#N)C1, barrier 303 ± 2 kJ/mol, ΔE = 216 ± 2 kJ/mol  (hydrogen shift)
* N#C[C@@]12CO[C@@H](C1)C2, barrier 338 ± 9 kJ/mol, ΔE = 87 ± 2 kJ/mol
* C=C(C#N)[CH-]/[O+]=C\C, barrier 340 ± 9 kJ/mol, ΔE = 257 ± 2 kJ/mol  (ring opening)

* * *

CN[C@H](Br)[C@](C)(N)C(C)C
* C/[NH+]=C\C(C)(N)C(C)C.[Br-], barrier 66 ± 3 kJ/mol, ΔE = 33 ± 3 kJ/mol  (dissociation)

* * *

C[C@]12C=C[C@H]1OC2
* CC1=CC=COC1, barrier 153 ± 8 kJ/mol, ΔE = -154 ± 1 kJ/mol  (ring opening)
* C=C(C)/C=C\C=O, barrier 202 ± 1 kJ/mol, ΔE = -135 ± 1 kJ/mol
* C=O.CC1=CC=C1, barrier 222 ± 2 kJ/mol, ΔE = 179 ± 1 kJ/mol  (retro-[4+2] cycloaddition)
* CC1(C=O)C=CC1, barrier 225 ± 1 kJ/mol, ΔE = -95 ± 1 kJ/mol
* C[C@]1(C=O)[C@H]2C[C@H]21, barrier 287 ± 1 kJ/mol, ΔE = -27 ± 1 kJ/mol

* * *

COC1(C)C=C(C)CC1
* C=O.CC1=CC(C)CC1, barrier 197 ± 2 kJ/mol, ΔE = 56 ± 2 kJ/mol  (loss of formaldehyde)
* CC1=CCC(C)=C1.CO, barrier 240 ± 2 kJ/mol, ΔE = 57 ± 2 kJ/mol  (loss of methanol)
* C.COC1=CC(C)=CC1, barrier 312 ± 2 kJ/mol, ΔE = 63 ± 2 kJ/mol  (loss of methane)
* CC1=C=C(C)CC1.CO, barrier 361 ± 2 kJ/mol, ΔE = 353 ± 2 kJ/mol  (loss of methanol)

* * *

FC1(F)OCOCS1
* C=O.C=S.O=C(F)F, barrier 198 ± 2 kJ/mol, ΔE = 137 ± 3 kJ/mol
* C=O.C=O.FC(F)=S, barrier 229 ± 2 kJ/mol, ΔE = 200 ± 3 kJ/mol